Computed reactions and their energies (gas phase, no zero-point energy; closed-shell steps only; ±0.6 kcal/mol)

Reactions of C1SC[C@@H]([C@H]2CO2)S1

| product | reaction energy (kcal/mol) | kind |
|---|---|---|
| O=CCC1CSCS1 | -20 |  |
| OC/C=C1/CSCS1 | -12 |  |
| CC(=O)C1CSCS1 | -27 |  |
| SCS/C=C/C1CO1 | 20 |  |
| C=C(SCS)C1CO1 | 19 |  |